Calculated reactions, lowest barriers found (electronic energies, gas phase; relative to separate molecules; products apart, ions in contact; closed-shell steps only; machine-learned potential)

reaction, reaction energy, barrier (kJ/mol)
C[Si@@H]1N[C@]1(O)Cl >> C[SiH](N)C(=O)Cl  -183 ± 2  120 ± 2
C[Si@@H]1N[C@]1(O)Cl >> C[SiH2]NC(=O)Cl  -194 ± 2  156 ± 2
C=NC[N+](C)=[SiH-] >> C=[N+]=CN(C)[SiH2-]  72 ± 2  160 ± 2
C=NC[N+](C)=[SiH-] >> C#N.C=[N+](C)[SiH2-]  114 ± 2  161 ± 2
C=NC[N+](C)=[SiH-] >> C=NCN1C[SiH2]1  35 ± 2  165 ± 2
C=NC[N+](C)=[SiH-] >> [CH]NC[N+](C)=[SiH-]  148 ± 2  366 ± 2
C=NC[N+](C)=[SiH-] >> C.C=NC[N+]#[Si-]  -19 ± 2  388 ± 9
COC1CP(C)NC1=O >> COC1CP(C)N=C1O  55 ± 3  209 ± 3
COC1CP(C)NC1=O >> CO.Cp1ccc(=O)[nH]1  56 ± 3  277 ± 3
COC1CP(C)NC1=O >> C=PCC(OC)C(N)=O  115 ± 3  302 ± 3
COC1CP(C)NC1=O >> COC1=C(O)NP(C)C1  98 ± 3  331 ± 3
COC1CP(C)NC1=O >> COC(/C=P\C)C(N)=O  117 ± 3  356 ± 3
COC1CP(C)NC1=O >> C/P=N/C=O.C=COC  254 ± 3  408 ± 9
COC1CP(C)NC1=O >> COCCP(C)N=C=O  27 ± 3  429 ± 3
CSC1(C)BNCSC1 >> CSB1NCSCC1C  -93 ± 3  202 ± 3
CSC1(C)BNCSC1 >> C=C1BNCSC1.CS  92 ± 3  276 ± 3
CSC1(C)BNCSC1 >> C=NBC(C)(CS)SC  112 ± 3  315 ± 3
CN[C@]1(N)C[C@@H](CON)C1 >> C/N=C(\N)CC(C)CON  -80 ± 3  246 ± 3
CSNC1CC1.OCCCC=S >> CSN[C@@H]1CC[C@@H](CCCO)S1  -208 ± 4  162 ± 4
CC(C)C/C(F)=[O+]/C(C)(C)C >> C=C(F)[OH+]C(C)(C)C.C=CC  186 ± 3  219 ± 3
CC(C)C/C(F)=[O+]/C(C)(C)C >> C.C/C=C/C(F)=[O+]/C(C)(C)C  59 ± 3  287 ± 3
CC(C)C/C(F)=[O+]/C(C)(C)C >> CC(C)/C=C(/F)[OH+]C(C)(C)C  128 ± 3  338 ± 3
CC(C)C/C(F)=[O+]/C(C)(C)C >> C=C(C)C.CC(C)(C)/[O+]=C\F  141 ± 3  351 ± 3
N#CC(=O)[Si@@H]1C2=CN[C@H]21 >> C#C[SiH](C=N)C(=O)C#N  -187 ± 3  49 ± 9
N#CC(=O)[Si@@H]1C2=CN[C@H]21 >> N#C/C([O-])=[SiH]/C1=C[NH+]=C1  47 ± 9  63 ± 9
N#CC(=O)[Si@@H]1C2=CN[C@H]21 >> N#CC(=O)[SiH]1C=C1C=N  -169 ± 3  92 ± 3
N#CC(=O)[Si@@H]1C2=CN[C@H]21 >> N#CC(=O)/[SiH]=C1\C=NC1  -91 ± 3  204 ± 3